Isomers, calculated energies in kcal/mol (electronic energies, gas phase; best shapes found; from a machine-learned potential)

| isomer | energy |
|---|---|
| C=CC(=O)[SiH2]CC | 0.0 |
| CC[SiH2]C1=CCO1 | 21.9 ± 0.5 |
| CC[SiH]=C=CCO | 36.0 ± 0.5 |

---

| isomer | energy |
|---|---|
| C=C(C)C(=O)CCO | 0.0 |
| C=C(C)/C(O)=C/CO | 9.2 ± 0.3 |
| C=C/C(O)=C(/C)CO | 13.7 ± 0.3 |
| CC1=C(O)C(CO)C1 | 17.7 ± 0.3 |
| CC(C)=C(O)C1CO1 | 23.5 ± 0.3 |
| C=C(C)[C@@H](O)[C@@H]1CO1 | 29.1 ± 0.3 |

---

| isomer | energy |
|---|---|
| C/C=C(/C=O)NCC(=O)O | 0.0 |
| CC1=C(C=O)NC(C)(O)O1 | 2.7 ± 0.7 |
| CC1OC(=O)COCC1=N | 15.4 ± 0.7 |
| C=C(O)O/C(C)=C(/N)C=O | 26.0 ± 0.7 |
| C=C(O)OC(C)C(=N)C=O | 27.7 ± 0.7 |
| C=C(O)O[C@@H](C)C1=N[C@H]1O | 57.5 ± 0.7 |

---

| isomer | energy |
|---|---|
| Nc1ccccc1 | 0.0 |
| N=C1C=CCC=C1 | 24.9 ± 0.5 |
| N=C1C=CC=CC1 | 27.6 ± 0.5 |
| NC1=C=CC=CC1 | 71.7 ± 0.5 |
| N[C]C1C=CC=C1 | 72.4 ± 0.5 |
| NC1=CC=C=CC1 | 75.4 ± 0.5 |
| NC1=C[C@@H]2[C@@H]3[C@H]1[C@H]23 | 75.5 ± 0.5 |

---

| isomer | energy |
|---|---|
| C[C@@]1(S)CCC[C@H](N)N1 | 0.0 |
| CC(N)(S)CCCC=N | 12.9 ± 0.6 |
| CC(N)(S)CC/C=C/N | 14.9 ± 0.6 |
| C[C@@]1([S-])CCC[C@H](N)[NH2+]1 | 17.4 ± 0.6 |

---

| isomer | energy |
|---|---|
| CC=C=C(CC)C(N)=S | 0.0 |
| CCC(C)C#CC(N)=S | 4.4 ± 0.6 |
| CC=C=C=C(N)SCC | 26.6 ± 0.6 |
| C=CC#CC(N)SCC | 27.8 ± 0.6 |

---

| isomer | energy |
|---|---|
| CCN=C=C=C(C)OC | 0.0 |
| C/C=N\[C]/C=C(\C)OC | 6.9 ± 0.6 |
| C=C(C#CNCC)OC | 8.3 ± 0.7 |

---

| isomer | energy |
|---|---|
| COC(C)C(=O)CF | 0.0 |
| CO/C(C)=C(/O)CF | 7.2 ± 0.6 |
| COC(C)/C(O)=C\F | 8.4 ± 0.6 |

---

| isomer | energy |
|---|---|
| NC1CCC(=O)N1 | 0.0 |
| N=C(N)CCC=O | 18.7 ± 0.5 |
| NC(=O)[C@@H]1C[C@@H]1N | 19.9 ± 0.5 |
| NC1CC=C(O)N1 | 26.2 ± 0.5 |
| NC(N)CC=C=O | 35.6 ± 0.5 |
| NC(N)CC#CO | 64.9 ± 0.5 |

---

| isomer | energy |
|---|---|
| CC(=O)/C(Cl)=C\CO | 0.0 |
| CC(O)/C(Cl)=C\C=O | 1.6 ± 0.6 |
| C/C(O)=C(\Cl)C1CO1 | 18.2 ± 0.6 |